Isomers by computed energy, kJ/mol (gas phase, no zero-point energy; best shapes found; ±3 kJ/mol)

| isomer | energy |
|---|---|
| CC(C)C1=CSCCCC1C | 0 |
| C=C/C(=C\SCCC)C(C)C | 59 |
| C=CCC(C)/C(=C\S)C(C)C | 77 |
| C=CC[C@@H](C)[C@@H](C=S)C(C)C | 85 |
| CCCCCSC=C=C(C)C | 112 |

| isomer | energy |
|---|---|
| C/C(O)=C(\C)CC(N)=O | 0 |
| C/C(O)=C(\C)CC(=N)O | 58 |
| CC(=O)[C@@]1(C)C[C@@]1(N)O | 97 |

| isomer | energy |
|---|---|
| CC(C)CBO | 0 |
| CC1C[BH2-][OH+]C1 | 184 |
| C=[O+][BH2-]CCC | 263 |

| isomer | energy |
|---|---|
| CSC(S)(CCl)CNN=O | 0 |
| CSCC(Cl)(CN)SN=O | 8 |
| CSC(CN)(CCl)SN=O | 11 |
| CSC1(CCl)CNN(O)S1 | 47 |
| CSC1(CCl)C[NH2+]O[N-]S1 | 267 |